Reactions found by calculation (gas phase, no zero-point energy; reactants and products apart; closed-shell steps only)

FCC#C[C:1]1([Br:2])CC[CH2:3]1>>FCC#C[C:1]1=[CH:3]CC1.[BrH:2]
broken C1–Br2, C3–H4; formed Br2–H4
Ea = 51 ± 1 kcal/mol, reaction energy 20 ± 1 kcal/mol

F[CH2:1]C#C[C:2]1([Br:3])CCC1>>F[CH:1]=C=C=[C:2]1CCC1.[BrH:3]
broken C1–H4, C2–Br3; formed Br3–H4
Ea = 51 ± 1 kcal/mol, reaction energy 28 ± 1 kcal/mol

* * *

N#C[C:1]1(C(F)=[S:2])S[PH:3]1>>N#C[C:1]1=C(F)[S:2][PH:3]S1
broken C1–P3; formed S2–P3
Ea = 29 ± 1 kcal/mol, reaction energy -17 ± 1 kcal/mol

N#C[C:1]1(C(F)=S)P[S:2]1>>N#C[C:1](=[PH]=[S:2])C(F)=S
broken C1–S2
Ea = 34 ± 2 kcal/mol, reaction energy 2 ± 1 kcal/mol

* * *

C[C@@H](S)[C@@H:2]([O:1]C)[SH:3]>>CC(S)[CH:2]=[S:3].C[OH:1]
broken O1–C2, S3–H4; formed O1–H4
Ea = 39 ± 1 kcal/mol, reaction energy 18 ± 1 kcal/mol

CO[C@@H:1]([SH:2])[C@@H:3](C)S>>CO/[CH:1]=[C:3](\C)S.[SH2:2]
broken C1–S2, C3–H4; formed S2–H4
Ea = 59 ± 1 kcal/mol, reaction energy 23 ± 1 kcal/mol

CO[C@@H:1](S)[C@@H:2](C)[SH:3]>>CO/[C:1](S)=[CH:2]\C.[SH2:3]
broken C1–H4, C2–S3; formed S3–H4
Ea = 74 ± 1 kcal/mol, reaction energy 21 ± 1 kcal/mol

CO[C@@H](S)[C@@H:1]([CH3:2])[SH:3]>>COC(S)[CH:1]=[CH2:2].[SH2:3]
broken C1–S3, C2–H4; formed S3–H4
Ea = 74 ± 1 kcal/mol, reaction energy 24 ± 1 kcal/mol

C[O:1][C@@H:2](S)[C@@H:3](C)[SH:4]>>C[O:1][CH:3](C)[CH:2](S)[SH:4]
broken O1–C2, C3–S4; formed O1–C3, C2–S4
Ea = 78 ± 1 kcal/mol, reaction energy 3 ± 1 kcal/mol

CO[C@H:1]([SH:2])[C@H:3](C)S>>CO[CH:1]=[S:2].C[CH2:3]S
broken C1–C3, S2–H4; formed C3–H4
Ea = 79 ± 1 kcal/mol, reaction energy 12 ± 1 kcal/mol

* * *

COC[C@H](C)[C@@H:2](C(S)=[CH2:1])[CH2:3][NH2:4]>>COCC(C)/[CH:2]=C(\S)[CH3:1].[CH2:3]=[NH:4]
broken C2–C3, N4–H5; formed C1–H5
Ea = 52 ± 1 kcal/mol, reaction energy 20 ± 1 kcal/mol

COC[C@@H:3]([C@H:2](CN)C(S)=[CH2:1])[CH3:4]>>COC[CH:3]=[CH2:4].NC/[CH:2]=C(/S)[CH3:1]
broken C2–C3, C4–H5; formed C1–H5
Ea = 61 ± 1 kcal/mol, reaction energy 27 ± 1 kcal/mol

C=[C:1]([SH:2])[C@@H:3](CN)[C@@H](C)COC>>C=[C:1]=[S:2].COCC(C)[CH2:3]CN
broken C1–C3, S2–H4; formed C3–H4
Ea = 75 ± 1 kcal/mol, reaction energy 26 ± 1 kcal/mol

C=[C:1]([SH:2])[C@@H:3](CN)[C@@H](C)COC>>C=[C:1]=[C:3](CN)C(C)COC.[SH2:2]
broken C1–S2, C3–H4; formed S2–H4
Ea = 84 ± 1 kcal/mol, reaction energy 32 ± 1 kcal/mol

COC[C@H](C)[C@H](CN)[C:2](=[CH2:1])[SH:3]>>COC[C@H](C)[C@H](CN)[C:2]#[CH:1].[SH2:3]
broken C1–H4, C2–S3; formed S3–H4
Ea = 88 ± 1 kcal/mol, reaction energy 34 ± 1 kcal/mol

C=C(S)[C@@H](CN)[C@@H](C)[CH2:1][O:2][CH3:3]>>C=C(S)C(CN)C(C)[CH3:1].[O:2]=[CH2:3]
broken C1–O2, C3–H4; formed C1–H4
Ea = 90 ± 1 kcal/mol, reaction energy 10 ± 1 kcal/mol

* * *

CN[C:3](NC)=[O:4].N=[CH:1]/C(S)=[CH:2]/O>>CN[C:3](NC)([CH:2](O)C(S)=[C:1]=N)[OH:4]
broken C1–H5; formed C2–C3, H5–O4
Ea = 68 ± 1 kcal/mol, reaction energy 26 ± 1 kcal/mol

* * *

O=[N+]([CH2:1][B:3](O)O)[O-:2]>>[O-][N+](=[CH2:1])[O:2][B:3](O)O
broken C1–B3; formed O2–B3
Ea = 32 ± 1 kcal/mol, reaction energy -6 ± 1 kcal/mol

O=[N+]([CH2:1]B(O)O)[O-:2]>>O=[N+]([CH:1]=[B-](O)O)[OH:2]
broken C1–H3; formed O2–H3
Ea = 63 ± 1 kcal/mol, reaction energy 6 ± 1 kcal/mol

[O-][N+:2]([CH2:1]B(O)O)=[O:3]>>O=[N:2][O:3][CH2:1]B(O)O
broken C1–N2; formed C1–O3
Ea = 70 ± 1 kcal/mol, reaction energy 6 ± 1 kcal/mol

* * *

COC[C@H]1[O:1][C@@:2]1(C)[SH:3]>>COCC([OH:1])[C:2](C)=[S:3]
broken O1–C2, S3–H4; formed O1–H4
Ea = 36 ± 1 kcal/mol, reaction energy -16 ± 1 kcal/mol

COC[C@H:1]1[O:2][C@@:3]1(C)S>>COC[C:1](=[O:2])[CH:3](C)S
broken C1–H4, O2–C3; formed C3–H4
Ea = 43 ± 1 kcal/mol, reaction energy -23 ± 1 kcal/mol

COC[C@H:1]1[O:2][C@@:3]1(C)[SH:4]>>COC[CH:1]([C:3](C)=[O:2])[SH:4]
broken C1–O2, C3–S4; formed C1–S4
Ea = 53 ± 1 kcal/mol, reaction energy -24 ± 1 kcal/mol

COC[C@H]1[O:1][C@:2]1(S)[CH3:3]>>COCC([OH:1])[C:2](S)=[CH2:3]
broken O1–C2, C3–H4; formed O1–H4
Ea = 54 ± 1 kcal/mol, reaction energy -10 ± 1 kcal/mol

CO[CH2:1][C@@H:2]1[C@](C)(S)[O:3]1>>CO/[CH:1]=[CH:2]/C(C)(S)[OH:3]
broken C1–H4, C2–O3; formed O3–H4
Ea = 62 ± 1 kcal/mol, reaction energy -16 ± 1 kcal/mol

* * *

C#C[CH:1]1C(CBr)=C[CH2:4][CH2:3][PH:2]1>>C#C/[CH:1]=C(/C=[CH2:4])CBr.[PH:2]=[CH2:3]
broken C1–P2, C3–C4
Ea = 54 ± 1 kcal/mol, reaction energy 41 ± 1 kcal/mol

BrCC1=CCC[PH:3]C1[C:2]#[CH:1]>>BrCC1=CCC[P:3]2C1[C:2]2=[CH2:1]
broken P3–H4; formed C1–H4, C2–P3
Ea = 59 ± 2 kcal/mol, reaction energy -9 ± 1 kcal/mol

C#CC1[PH:1][CH2:2][CH2:3]C=[C:4]1CBr>>C#C[C@H]([P:1]=[CH2:2])[C@@H:4](C=[CH2:3])CBr
broken P1–H5, C2–C3; formed C4–H5
Ea = 68 ± 1 kcal/mol, reaction energy 22 ± 1 kcal/mol

C#C[CH:1]1C(CBr)=[CH:4]C[CH2:3][PH:2]1>>C#C/[CH:1]=C(\CBr)[CH2:4]C[CH:3]=[PH:2]
broken C1–P2, C3–H5; formed C4–H5
Ea = 70 ± 1 kcal/mol, reaction energy 19 ± 1 kcal/mol

C#CC1[PH:1]CC[CH:2]=[C:3]1CBr>>C#C[C@@H]1[P:1]2CC[CH2:2][C@@:3]12CBr
broken P1–H4; formed P1–C3, C2–H4
Ea = 76 ± 1 kcal/mol, reaction energy -7 ± 1 kcal/mol

* * *

CNN1[C@H](C)[NH:1][C@H:2]1[PH2:3]>>CNN(C(C)[NH2:1])[CH:2]=[PH:3]
broken N1–C2, P3–H4; formed N1–H4
Ea = 43 ± 1 kcal/mol, reaction energy -21 ± 1 kcal/mol

* * *

CC1=[C:1]=C(Cl)[C:2](C)([CH2:3][NH2:4])CC1>>CC1=[CH:1]C(Cl)=[C:2](C)CC1.[CH2:3]=[NH:4]
broken C2–C3, N4–H5; formed C1–H5
Ea = 41 ± 1 kcal/mol, reaction energy -20 ± 1 kcal/mol

CC1(C[NH2:3])CC[C:1](C)=[C:2]=C1Cl>>C[C@]12CC[C@H:1](C)[C:2](=C1Cl)[NH:3]C2
broken N3–H4; formed C1–H4, C2–N3
Ea = 95 ± 1 kcal/mol, reaction energy -3 ± 1 kcal/mol

CC1=C=C(Cl)[C:1](C)([CH2:2][NH2:3])CC1>>CC1=C=C(Cl)[CH:1](C)CC1.[CH2:2]=[NH:3]
broken C1–C2, N3–H4; formed C1–H4
Ea = 96 ± 1 kcal/mol, reaction energy 23 ± 1 kcal/mol

* * *

C[C@:1]1(CN)[CH2:2][C@@H:3](C=O)[O:4]1>>C[C:1](CN)=[CH2:2].O=C[CH:3]=[O:4]
broken C1–O4, C2–C3
Ea = 57 ± 1 kcal/mol, reaction energy 16 ± 1 kcal/mol

* * *

C[C@H:1]1[O:2][C:3](=O)[C@@:4]1(F)Cl>>C/[CH:1]=[C:4](/F)Cl.O=[C:3]=[O:2]
broken C1–O2, C3–C4
Ea = 44 ± 1 kcal/mol, reaction energy -16 ± 1 kcal/mol

C[C@H:1]1[O:2][C:3](=O)[C@@:4]1(F)Cl>>C[CH:1]=[O:2].O=[C:3]=[C:4](F)Cl
broken C1–C4, O2–C3
Ea = 62 ± 1 kcal/mol, reaction energy 49 ± 1 kcal/mol

C[C@H:1]1[O:2][C:3](=O)[C@@:4]1(F)Cl>>C[C:1](=[O:2])[CH:4](F)Cl.[O+]#[C-:3]
broken C1–H5, O2–C3, C3–C4; formed C4–H5
Ea = 75 ± 1 kcal/mol, reaction energy 1 ± 1 kcal/mol